Computed activation energies (gas phase, no zero-point energy; relative to separate molecules; closed-shell steps only)

reaction, barrier (eV)
C#COC(C)N.N=C1C=C(S)N1>>C[C@@H](N)O/C=C/[C@H]1C(=N)N=C1S,1.41 ± 0.04
C#COC(C)N.N=C1C=C(S)N1>>C#CO[C@@H](C)N[C@]1(S)CC(=N)N1,1.84 ± 0.04
C#COC(C)N.N=C1C=C(S)N1>>C[C@@H](N)OC1=CNC2=C[C@@]1(S)N2,2.43 ± 0.04
CSCC(=O)F.[SiH4]>>CSCC=O.F[SiH3],1.54 ± 0.02
CSCC(=O)F.[SiH4]>>CSCC(F)O[SiH3],1.78 ± 0.02
CSCC(=O)F.[SiH4]>>CSCC(=O)[SiH3].F,2.72 ± 0.02
CSCC(=O)F.[SiH4]>>CSC([SiH3])C(=O)F.[H][H],3.18 ± 0.02
CBC.O=C(F)CCF>>CB(C)OC(F)CCF,0.43 ± 0.03
CBC.O=C(F)CCF>>CBOC(C)(F)CCF,1.05 ± 0.03
CBC.O=C(F)CCF>>CB(C)C(F)CC(=O)F.[H][H],1.41 ± 0.03
CBC.O=C(F)CCF>>CB(C)F.CCC(=O)F,1.99 ± 0.03
NCC(=O)F.[SiH4]>>F[SiH3].NCC=O,1.66 ± 0.02
NCC(=O)F.[SiH4]>>NCC(F)O[SiH3],1.68 ± 0.02
NCC(=O)F.[SiH4]>>O=C(F)CN[SiH3].[H][H],2.03 ± 0.02
NCC(=O)F.[SiH4]>>F.NCC(=O)[SiH3],2.89 ± 0.02
O=BC1=NC1.OC1=CS1>>O=B[C@@]1([C@H]2SC2=O)CN1,0.07 ± 0.03
CC(N)/C(F)=C/F>>C/C(N)=C(/F)CF,2.94 ± 0.02
CC(N)/C(F)=C/F>>C[C@@H]1N[C@]1(F)CF,3.28 ± 0.02
CC(N)/C(F)=C/F>>C[C@@H]1N[C@@]1(F)CF,3.54 ± 0.02
CC(N)/C(F)=C/F>>CC(N)=C=CF.F,3.55 ± 0.02
CC(N)/C(F)=C/F>>CC(N)C=C(F)F,5.31 ± 0.02